Loss of isocyanic acid, calculated (gas phase, electronic energies; products apart; closed-shell steps only; from a machine-learned potential, ±0.6 kcal/mol)

reaction energy, barrier in kcal/mol
C=C=C(N=C)C(N)=O | C=C=C=NC.N=C=O | 24.8 | 75.6
CC(N)CC(=N)N=C=O | CC(N)C=C=N.N=C=O | 32.5 | 61.6
N#CO[Si@H]1CC[C@@H](O)C1 | N=C=O.OC1C=[SiH]CC1 | 58.1 | 67.5
CC(N)CC(=N)N=C=O | CC(N)CC#N.N=C=O | 4.5 | 50.6
C=C=C(N=C)C(N)=O | C=NC#CC.N=C=O | 19.0 | 59.8